[1,5] hydrogen shift, calculated reaction energy (gas phase, no zero-point energy; closed-shell steps only; ±0.6 kcal/mol)

reaction energy in kcal/mol
ONc1cc(=S)o[nH]1 | ONc1cc(S)on1 | -6.5
O=C(F)C1=C(O)CCC1 | O=C1CCC/C1=C(/O)F | +9.0
NC1=C(C=S)CC1 | NC1=CC/C1=C\S | +14.6
C#CC/C(=N/CN)NCC | C#CC/C(=N/C[NH3+])[N-]CC | +40.8
CCC(=O)/N=C(\N)CC | CCC(=N)/N=C(\O)CC | +7.4
N/N=C1/C=C(N)CC1=O | N=NC1=C(O)CC(N)=C1 | +16.5